[R]C#C with silane: computed barriers against R (gas phase, electronic energies; reactants and products apart; closed-shell steps only; lowest routes found; ±1.8 kJ/mol)

R = hydroxymethyl: C#CCO.[SiH4] → OCC#C[SiH3].[H][H]

R,barrier relative to R = H / kJ/mol,reaction energy / kJ/mol
difluoromethyl,-6,-17
cyclopropyl,-4,-21
hydroxymethyl,-4,-19
H,0,-16
trimethylsilyl,0,-18
(R = H: 294 kJ/mol)